Computed reactions and their energies (gas phase, no zero-point energy; reactants and products apart; closed-shell steps only)

From CN/C(N)=C\Cl.O=C(O)C1CN1
- CNC(=N)[C@@H](Cl)C(O)(O)[C@@H]1CN1: energy change -10.9 ± 0.8 kcal/mol
- CN(/C(N)=C\Cl)C(O)(O)C1CN1: energy change +6.3 ± 0.8 kcal/mol
- CN[C@@H](N)[C@@H](Cl)N1C[C@@H]1C(=O)O: energy change -14.5 ± 0.8 kcal/mol
From C=C(C)C#CC(N)(N)O
- C=C(C)C#CC(N)=O.N: energy change -5.2 ± 0.6 kcal/mol
- C=C(C)C#CC(=N)N.O: energy change +3.6 ± 0.6 kcal/mol
- C#CC(=C)C.NC(N)=O: energy change -9.6 ± 0.6 kcal/mol
- C#CC(=C)C.N=C(N)O: energy change +5.3 ± 0.6 kcal/mol
- CC(=C=C=C(N)O)CN: energy change +10.3 ± 0.6 kcal/mol
- CC(C)=C=C1OC1(N)N: energy change +16.9 ± 0.6 kcal/mol
From CCC(N)C1=CP1Cl
- CC/C(N)=C1C=P\1.Cl: energy change +41.5 ± 0.6 kcal/mol
- CCC=N.ClP1C=C1: energy change +24.2 ± 0.6 kcal/mol
- CCC(N)=C=CPCl: energy change +7.1 ± 0.6 kcal/mol
- CCC(N)C#CPCl: energy change +9.6 ± 0.6 kcal/mol
- C=C.N/C=C1\CP1Cl: energy change +23.3 ± 0.6 kcal/mol
- CCC(N)C=C=PCl: energy change +3.6 ± 0.6 kcal/mol
- CC.N=CC1=P(Cl)=C1: energy change +21.0 ± 0.6 kcal/mol
From CC1CC=C(N)C1
- CC1CCC(=N)C1: energy change -2.5 ± 0.5 kcal/mol
- N[C@@H]1C[C@H]2C[C@@H]1C2: energy change +17.5 ± 0.5 kcal/mol
- CC(C)CC=C=N: energy change +22.8 ± 0.5 kcal/mol
From CC/C(=C/OC)C(=S)COC
- CC/C(C=O)=C(\COC)SC: energy change -15.6 ± 0.8 kcal/mol
From C=CC(=C=NC)CO
- C=CC#CNC.C=O: energy change +34.0 ± 0.6 kcal/mol
- CC/C=C(\C#N)CO: energy change -31.1 ± 0.6 kcal/mol
- C=O.CC=C=C=NC: energy change +33.4 ± 0.6 kcal/mol
- C=N[C]/C(=C\C)CO: energy change +20.1 ± 0.6 kcal/mol
- C=NC1=C(CO)C1C: energy change +28.0 ± 0.6 kcal/mol
- C/C=C(/CO)C1=NC1: energy change +5.8 ± 0.6 kcal/mol
- C=CC=C=NC.C=O: energy change +19.7 ± 0.6 kcal/mol
- CN=C=C1COC1C: energy change +13.6 ± 0.6 kcal/mol
From CC(Br)C(=O)Br.NN1NC1=C=O
- C/C(Br)=C(/Br)OC(=O)C1NN1N: energy change -37.4 ± 0.8 kcal/mol
From C=C1SC1(C)F
- C/C(F)=C1/CS1: energy change +1.3 ± 0.4 kcal/mol
- CC1(F)CC1=S: energy change +13.3 ± 0.4 kcal/mol
- C=C(F)C(=C)S: energy change -5.7 ± 0.4 kcal/mol
- C=C(F)C(C)=S: energy change -9.0 ± 0.4 kcal/mol
- C=C1SC1=C.F: energy change +20.7 ± 0.4 kcal/mol
- CC1=C(CF)S1: energy change +22.7 ± 0.4 kcal/mol